Calculated reactions, lowest barriers found (gas phase, electronic energies; products apart; closed-shell steps only; from a machine-learned potential)

Reactant: C[C@@H]1CC([C@H](Cl)CN)=C1F
Product: C=C(/C(F)=C/C)C(Cl)CN
Barrier: 35 ± 1 kcal/mol
Reaction energy: -7 ± 1 kcal/mol

Reactant: C[C@@H]1CC([C@H](Cl)CN)=C1F
Product: C[C@@H]1CC2=CCN[C@@]21F.Cl
Barrier: 43 ± 1 kcal/mol
Reaction energy: 11 ± 1 kcal/mol

Reactant: C[C@@H]1CC([C@H](Cl)CN)=C1F
Product: C=N.C[C@@H]1C/C(=C\Cl)[C@H]1F
Barrier: 59 ± 1 kcal/mol
Reaction energy: 24 ± 1 kcal/mol

Reactant: C[C@@H]1CC([C@H](Cl)CN)=C1F
Product: CC1C/C(=C(\Cl)C[NH3+])[C-]1F
Barrier: 61 ± 1 kcal/mol
Reaction energy: 55 ± 1 kcal/mol

---

Reactant: C=C=CN1C[C@@H](CF)[C@@H]1C
Product: C=C/C=N/CC(C=C)CF
Barrier: 43 ± 1 kcal/mol
Reaction energy: -22 ± 1 kcal/mol

Reactant: C=C=CN1C[C@@H](CF)[C@@H]1C
Product: C/C=C/CF.C=C=CN=C
Barrier: 64 ± 2 kcal/mol
Reaction energy: 18 ± 1 kcal/mol

Reactant: C=C=CN1C[C@@H](CF)[C@@H]1C
Product: C=C=CN1CC(=C)C1C.F
Barrier: 66 ± 1 kcal/mol
Reaction energy: 14 ± 1 kcal/mol

Reactant: C=C=CN1C[C@@H](CF)[C@@H]1C
Product: C=C=CNCC(C=C)CF
Barrier: 72 ± 1 kcal/mol
Reaction energy: -2 ± 1 kcal/mol

---

Reactant: CC1=NCC[SiH2]C1C
Product: C=C1NCC[SiH2]C1C
Barrier: 63 ± 1 kcal/mol
Reaction energy: 5 ± 1 kcal/mol

Reactant: CC1=NCC[SiH2]C1C
Product: CC1=[NH+]CC[SiH-]C1C
Barrier: 69 ± 1 kcal/mol
Reaction energy: 27 ± 1 kcal/mol

Reactant: CC1=NCC[SiH2]C1C
Product: C=C/N=C(/C)C(C)[SiH3]
Barrier: 80 ± 1 kcal/mol
Reaction energy: 24 ± 1 kcal/mol

Reactant: CC1=NCC[SiH2]C1C
Product: C=N[C@@H](C)[C@H](C)[SiH]=C
Barrier: 86 ± 1 kcal/mol
Reaction energy: 43 ± 1 kcal/mol

Reactant: CC1=NCC[SiH2]C1C
Product: C=N/C(C)=C(/C)[SiH2]C
Barrier: 96 ± 1 kcal/mol
Reaction energy: 18 ± 1 kcal/mol

---

Reactant: C/C(O)=C(\[SiH3])C(=C=O)O[SiH3]
Product: CC(=O)/C([SiH3])=C(\C=O)O[SiH3]
Barrier: 27 ± 1 kcal/mol
Reaction energy: -21 ± 1 kcal/mol

Reactant: C/C(O)=C(\[SiH3])C(=C=O)O[SiH3]
Product: CC(=O)[C@@]1([SiH3])C(=O)[C@@H]1O[SiH3]
Barrier: 28 ± 1 kcal/mol
Reaction energy: 6 ± 1 kcal/mol